Calculated relative energies of isomers, kcal/mol (gas phase, no zero-point energy; best shapes found; machine-learned potential, ±0.6 kcal/mol)

isomer,energy
C=C/C(Cl)=C/B(O)O,0.0
C=C/C(Cl)=C\B(O)O,4.3
OB(O)/C=C/C=C/Cl,4.7
OB(O)C=C=CCCl,14.3

---

isomer,energy
C=C1CP(F)C=C(O)C1=O,0.0
O=C1C(O)=CP2CC1(F)C2,21.1
O=C1CP2CC(F)(C2)C1=O,25.2
O=C1[C@H]2P3CC(F)(C3)[C@@]12O,58.5
CC1(F)CP=C=C(O)C1=O,62.7

---

isomer,energy
O=C(CF)NNCO,0.0
NNCOC(=O)CF,7.6
OC1(CF)NNCO1,7.8
OCNN/C(O)=C/F,28.3

---

isomer,energy
COC1=[O+]CC1CCl,0.0
ClCC1C=[O+]COC1,5.7
COCC(C#[O+])CCl,9.8
C[OH+]CC(=C=O)CCl,15.4
C[O+]1CC1(C=O)CCl,39.3